Computed reactions, easiest found (gas phase, electronic energies; products apart; closed-shell steps only; from a machine-learned potential)

reactant: C/C(=C/CO)C(C)(C)S
product: CC(/C=C/O)C(C)(C)S
barrier: 246 ± 9 kJ/mol
reaction energy: -28 ± 3 kJ/mol

reactant: C/C(=C/CO)C(C)(C)S
product: CC(C)=C(C)C(S)CO
barrier: 262 ± 9 kJ/mol
reaction energy: -16 ± 3 kJ/mol

reactant: C/C(=C/CO)C(C)(C)S
product: C[C@H]([C@@H]1CO1)C(C)(C)S
barrier: 313 ± 3 kJ/mol
reaction energy: +32 ± 3 kJ/mol

reactant: C/C(=C/CO)C(C)(C)S
product: C/C=C/CO.CC(C)=S
barrier: 314 ± 3 kJ/mol
reaction energy: +62 ± 3 kJ/mol

reactant: C/C(=C/CO)C(C)(C)S
product: C=C=C(C)C(C)(C)S.O
barrier: 315 ± 3 kJ/mol
reaction energy: +70 ± 3 kJ/mol

reactant: O=CC1CCC(F)(F)O1
product: F.O=CC1CC=C(F)O1
barrier: 247 ± 3 kJ/mol
reaction energy: +132 ± 3 kJ/mol

reactant: O=CC1CCC(F)(F)O1
product: O/C=C1\CCC(F)(F)O1
barrier: 303 ± 3 kJ/mol
reaction energy: +34 ± 3 kJ/mol

reactant: O=CC1CCC(F)(F)O1
product: C=CC(F)(F)O/C=C\O
barrier: 307 ± 3 kJ/mol
reaction energy: +120 ± 3 kJ/mol

reactant: O=CC1CCC(F)(F)O1
product: O=CC(F)CCC(=O)F
barrier: 331 ± 3 kJ/mol
reaction energy: -2 ± 3 kJ/mol

reactant: O=CC1CCC(F)(F)O1
product: O=C=CCCC(O)(F)F
barrier: 345 ± 3 kJ/mol
reaction energy: +23 ± 3 kJ/mol

reactant: O=CC1CCC(F)(F)O1
product: C=O.FC1(F)CC=CO1
barrier: 349 ± 3 kJ/mol
reaction energy: +125 ± 3 kJ/mol

reactant: O=CC1CCC(F)(F)O1
product: O=C/C=C/CC(O)(F)F
barrier: 359 ± 3 kJ/mol
reaction energy: +14 ± 3 kJ/mol

reactant: O=CC1CCC(F)(F)O1
product: O=CC(O)CC=C(F)F
barrier: 401 ± 3 kJ/mol
reaction energy: +104 ± 3 kJ/mol

reactant: CC1=C(C(F)=S)S1
product: CC1=C([S-])C(F)=[S+]1
barrier: 121 ± 9 kJ/mol
reaction energy: +89 ± 9 kJ/mol

reactant: CC1=C(C(F)=S)S1
product: C=C1S/C1=C(\F)S
barrier: 134 ± 2 kJ/mol
reaction energy: +10 ± 2 kJ/mol

reactant: CC1=C(C(F)=S)S1
product: CC(=C=S)C(F)=S
barrier: 183 ± 9 kJ/mol
reaction energy: -119 ± 2 kJ/mol

reactant: CC1=C(C(F)=S)S1
product: C/C(F)=C1\SC1=S
barrier: 194 ± 3 kJ/mol
reaction energy: -53 ± 2 kJ/mol

reactant: CC1=C(C(F)=S)S1
product: C=C1S/C1=C(/F)S
barrier: 227 ± 2 kJ/mol
reaction energy: +10 ± 2 kJ/mol

reactant: CC1=C(C(F)=S)S1
product: CC(=C=C=S)SF
barrier: 228 ± 9 kJ/mol
reaction energy: +7 ± 2 kJ/mol

reactant: BC(OC)=C1COC1
product: [BH2-]=C(OC)C1C=[O+]C1
barrier: 235 ± 3 kJ/mol
reaction energy: +189 ± 9 kJ/mol

reactant: BC(OC)=C1COC1
product: BCOC=C1COC1
barrier: 303 ± 2 kJ/mol
reaction energy: +34 ± 2 kJ/mol